Calculated reaction energies (gas phase, electronic energies; products apart; closed-shell steps only; from a machine-learned potential, ±0.5 kcal/mol)

reaction, reaction energy (kcal/mol)
C=C1O[Si]1(C)SNN>>C#C[Si](C)(O)SNN  -28.5
C=C1O[Si]1(C)SNN>>C[Si@]12O[C@H]1CNNS2  -14.9
C=C1O[Si]1(C)SNN>>C[Si@]12O[C@H]1CN(N)S2  -13.2
O=C=N[C@]12ON=C[C@H]1O2>>O=C=NC(=O)/C=C\N=O  -1.6
NN([SiH3])C(=O)CO>>N/N=C(\CO)O[SiH3]  +3.3
NN([SiH3])C(=O)CO>>NN1[SiH2]OCC1=O.[H][H]  -12.1
NN([SiH3])C(=O)CO>>NN([SiH3])/C(O)=C\O  +27.3
NN([SiH3])C(=O)CO>>N[SiH2]NC(=O)CO  -56.1
NN([SiH3])C(=O)CO>>NN=[SiH2].O=CCO  +62.5
NN([SiH3])C(=O)CO>>CC(=O)N(N)[SiH2]O  -46.4
NN([SiH3])C(=O)CO>>NN/C(=C/O)O[SiH3]  +14.3